Isomers by computed energy, eV (electronic energies, gas phase; best shapes found; machine-learned potential)

isomer,energy
C=C[C-](C#N)/[O+]=C(/C)O,0.00
C=C[C-](C#N)/[O+]=C(\C)O,0.19 ± 0.09
C=CC1=C=NC(C)(O)O1,0.80 ± 0.09

isomer,energy
NCN1COC2NCC=C21,0.00
C=C=C1C(N)OCN1CN,0.70 ± 0.03
C=C=C(C=N)N(CN)CO,0.92 ± 0.03
C=C=CN(CN)COC=N,1.00 ± 0.03

isomer,energy
C[C@@H]1CO[C@H](N)[C@@H]1O,0.00
CCCOC(N)C=O,0.56 ± 0.02
CCCO[C@@H]1N[C@@H]1O,1.34 ± 0.02

isomer,energy
CC1CON=C1S,0.00
C=C(C)/C(S)=N\O,0.45 ± 0.02
CC1(C)ON=C1S,0.67 ± 0.02
CC(C)=C(S)N=O,0.73 ± 0.02

isomer,energy
CC1=NC(=N)[C@@H]2C[C@H]12,0.00
C/C(=N/C#N)C1CC1,0.42 ± 0.02
C=C(NC#N)C1CC1,0.77 ± 0.02
CC1=CCCN=C=N1,0.89 ± 0.03
CC(N=C=N)=C1CC1,1.37 ± 0.02

isomer,energy
O=C1CC(CO)N(O)O1,0.00
O=CCC(CO)[N+](=O)[O-],0.58 ± 0.03
O=CCC(CO)ON=O,0.72 ± 0.03
O=CC/C(CO)=[N+](\[O-])O,1.05 ± 0.03
O=[N+](O)C(/C=C\[O-])CO,2.57 ± 0.03